Loss of hydrogen chloride, calculated (electronic energies, gas phase; closed-shell steps only)

barrier in kJ/mol
- CC#CC(N)(Cl)SC → CC#CC(=N)SC.Cl: 78 ± 2
- CN/N=C(\C)C(N)(Cl)C(C)=N → CN/N=C(\C)C(=N)C(C)=N.Cl: 93 ± 3
- CC(C)NC(=N)Cl → CC(C)N=C=N.Cl: 139 ± 2
- CC#CC(C)(O)Cl → C=C(O)C#CC.Cl: 164 ± 2
- CC(Cl)(CNS)OS → C=C(CNS)OS.Cl: 166 ± 2
- O=C1CCC=CC1Cl → Cl.O=C1C=CC=CC1: 170 ± 2
- FC1=C[C@@H](Br)[C@H](Cl)O1 → Cl.Fc1cc(Br)co1: 222 ± 2
- C=C[C@@](F)(Cl)[C@@](C)(Cl)CBC → C=CC(F)(Cl)/C(C)=C/BC.Cl: 223 ± 3
- O=N[C@@]1(Cl)CCN[C@H]1[SiH3] → Cl.O=NC1=C([SiH3])NCC1: 225 ± 9
- C=C1CC(Cl)CCN1C → C=C1C=CCCN1C.Cl: 240 ± 3
- ClC[C@@H]1C[C@@H]2CCC[C@H]1C2 → C=C1C[C@@H]2CCC[C@H]1C2.Cl: 240 ± 3
- F/C(Cl)=C(/S)Cl → Cl.FC(Cl)=C=S: 241 ± 2
- C[C@@H]1[C@H](Cl)CC1(C)C → CC1C=CC1(C)C.Cl: 246 ± 2
- C/C=C(/C(Cl)=N/Cl)[SiH](C)C → C/C=C1/C(Cl)=NC[SiH]1C.Cl: 272 ± 9
- Cl[C@@H]1C[C@H]2CCC[C@@H]1C2 → C1=C2CCCC(C1)C2.Cl: 298 ± 3